Easiest reactions found, calculated (gas phase, electronic energies; reactants and products apart; closed-shell steps only)

Reactions of C=C/C=C\OC.N#CCF

| product | barrier (kJ/mol) | reaction energy (kJ/mol) | kind |
|---|---|---|---|
| COC1C=CCN=C1CF | 133 ± 3 | -98 ± 3 | [4+2] cycloaddition |
| CO/C=C\C(C)N=C=CF | 179 ± 3 | 49 ± 3 | addition |
| C=CCC(N=C=CF)OC | 188 ± 3 | 50 ± 3 | addition |
| CO/C=C\CCN=C=CF | 213 ± 3 | 56 ± 3 | addition |
| C=CC(COC)N=C=CF | 214 ± 3 | 67 ± 3 | addition |
| C=C[C@@H](COC)[C@@H](F)C#N | 233 ± 9 | -84 ± 3 | addition |

Reactions of BO.COCC#N

| product | barrier (kJ/mol) | reaction energy (kJ/mol) | kind |
|---|---|---|---|
| COC/C=N/BO | 94 ± 2 | -127 ± 2 | addition |
| BN=C(O)COC | 121 ± 2 | -11 ± 2 |  |
| COC[C]NBO | 165 ± 2 | -24 ± 2 | addition |
| C[OH+][BH2-]OCC#N | 218 ± 2 | -18 ± 2 |  |
| BOC(=N)COC | 222 ± 2 | -26 ± 2 | addition |
| CC#N.COBO | 241 ± 2 | -228 ± 2 |  |
| C.N#CCOBO | 243 ± 2 | -219 ± 2 |  |

Reactions of FB(F)F.N#CCOC(F)(F)F

| product | barrier (kJ/mol) | reaction energy (kJ/mol) | kind |
|---|---|---|---|
| FB(F)/N=C(\F)COC(F)(F)F | 151 ± 4 | 42 ± 4 |  |
| FCOC(F)(F)F.[C-]#[N+]B(F)F | 274 ± 4 | 155 ± 4 |  |
| F[B-](F)(F)[N+]1=C(OC(F)(F)F)C1 | 355 ± 9 | 119 ± 4 |  |

Reactions of C=CC(=C)OC.C[Si](C)(C)CC#N

| product | barrier (kJ/mol) | reaction energy (kJ/mol) | kind |
|---|---|---|---|
| C=C=CC/N=C(/C[Si](C)(C)C)OC | 351 ± 4 | 56 ± 4 |  |

Reactions of C[C@@H]1NC=C[C@@]1(C)[SiH3]

| product | barrier (kJ/mol) | reaction energy (kJ/mol) | kind |
|---|---|---|---|
| C=CC(C)([SiH3])CC=N | 301 ± 2 | 50 ± 2 |  |
| C=CC(C)([SiH3])/C=C\N | 304 ± 2 | 54 ± 2 |  |
| C.CC1N=CC=C1[SiH3] | 311 ± 2 | 23 ± 2 | loss of methane |

Reactions of Br.CCC#N

| product | barrier (kJ/mol) | reaction energy (kJ/mol) | kind |
|---|---|---|---|
| CCC(=N)Br | 122 ± 2 | -21 ± 2 | addition |
| CC/C=N/Br | 261 ± 9 | 73 ± 2 | addition |